Calculated relative energies of isomers, kJ/mol (electronic energies, gas phase; best shapes found; machine-learned potential, ±2 kJ/mol)

C/C=C1/C=[N+](C)C1  0
C=[N+](C)CC#CC  66
C=C=C1C[N+]1(C)C  165